Isomers, calculated energies in kJ/mol (electronic energies, gas phase; best shapes found; ±3 kJ/mol)

C=C1CC(N)(CON)CN1 < C#CNCC(C)(N)CON < CC1(CON)CN[C]CN1
0, 143, 148